Isomers, calculated energies in kJ/mol (gas phase, no zero-point energy; best shapes found; ±3 kJ/mol)

CC/N=C\C1=CCC[SiH2]1  0
C/C=N\C=C1/CCC[SiH2]1  6
C=N/C=C1/[SiH2]CCC1C  10
C\C=C/C([SiH3])=C/N=C/C  71
C/C=[NH+]/[CH-]C1=CCC[SiH2]1  108

---

c1csc(C2CCN2)c1  0
C1=C/C(=C2\CCN2)SC1  47
C1=C[C@@]2(SC1)[C@@H]1CCN12  129
C1=CC2NCCC=C1S2  131
C1=CS[C@@]2(C1)[C@@H]1CCN12  140

---

C=C(C)C(C)(F)C=O  0
C=C1COCC1(C)F  17
C=C1C[C@@H](O)[C@]1(C)F  51
C=C1C[C@@H](O)[C@@]1(C)F  54

---

CC/C(C=O)=C(\C)S  0
CCC(C=O)C(C)=S  9
C=C(S)C(C=O)CC  28
C=C1SOCC1CC  67
CCC12CO[S+]1[C-]2C  255

---

CC1CNCC(=C=O)C1=O  0
C=C(C=O)C(=O)C(C)C=N  56
C=NCC(=C=O)C(=O)CC  57
CC(C=O)CNC=C=C=O  104
C=NCC(=C=O)/C(O)=C\C  120
C=NCC(C)C(O)=C=C=O  135
C[C@@H]1CN2CC(=C=O)[C@]12O  188
CC1=C([O-])C(=C=O)C[NH2+]C1  201
C=NCC(C)C(=O)C#CO  211

---

C/C=C(/Br)C(N)=S  0
C=C/C(Br)=C(/N)S  44
C=C/C(Br)=C(/[NH3+])[S-]  122
C=C/C(Br)=C(/[NH-])[SH2+]  307